Calculated reactions (gas phase, no zero-point energy)

**C=C=C(C#CC(=C)F)SC**

| product | barrier (kcal/mol) |
|---|---|
| C=C(F)C#CC#CC.C=S | 43.3 ± 0.7 |
| C=C=C=C=CC(=C)F.C=S | 48.5 ± 0.7 |
| C=C1CC(F)=C=C=C1SC | 49.3 ± 0.7 |

**CNCC(C)(S)Br**

| product | barrier (kcal/mol) |
|---|---|
| CNC[C-](C)[SH+]Br | 39.4 ± 0.5 |
| Br.CNCC(C)=S | 40.3 ± 0.5 |
| CN[C@H]1S[C@@]1(C)Br.[H][H] | 62.3 ± 0.5 |
| C=C(Br)CNC.S | 68.0 ± 0.5 |
| CN/C=C(\C)Br.S | 73.0 ± 2.1 |
| CC(=S)Br.CNC | 101.4 ± 0.5 |